Computed reactions, easiest found (electronic energies, gas phase; relative to separate molecules; products in contact; ±0.6 kcal/mol)

Reactant: CNC.N#CC1CS1
Product: CN(C)C(=N)C1CS1
Barrier: 42.0 kcal/mol
Reaction energy: -16.9 kcal/mol

Reactant: CNC.N#CC1CS1
Product: C=C([S-])C#N.C[NH2+]C
Barrier: 44.0 kcal/mol
Reaction energy: -7.1 kcal/mol

Reactant: C1CC1C1CS1.CNC
Product: CN(C)CC(S)C1CC1
Barrier: 40.8 kcal/mol
Reaction energy: -18.1 kcal/mol